Substituent effects on [R]c1ccc(F)o1, computed (gas phase, electronic energies; closed-shell steps only; lowest routes found; from a machine-learned potential, ±0.03 eV)

R = difluoromethyl: Fc1ccc(C(F)F)o1 → O=C(F)C=C=CC(F)F

R,barrier / eV,reaction energy / eV
H,3.17,0.37
difluoromethyl,3.31,0.39
chloro,3.11,0.42
trimethylsilyl,2.80,0.26
cyanomethyl,3.19,0.49